[4+2] cycloaddition: 10 computed examples (electronic energies, gas phase; relative to separate molecules; from a machine-learned potential)

reaction energy in kcal/mol
ClC1(Cl)C=C1.Oc1ccco1 | O[C@@]12C=C[C@@H](O1)[C@H]1[C@@H]2C1(Cl)Cl | -20.6 ± 0.8
C#C/C=C/OC.CC1=CC1C=S | CO[C@@H]1C=C=C[C@]2(C)[C@H]1[C@H]2C=S | -35.7 ± 0.9
C/C(N=O)=N/S.C/C=C/C=C=S | C[C@@H]1C=CC(=S)[C@](C)(N=O)N1S | -32.1 ± 2.2
C=C/C(C)=C\Cl.C=C1N2CCN12 | CC1=CCC2(CC1Cl)N1CCN12 | -55.2 ± 0.8
C#C/C=C/OC.CC1=CC1C=S | CO[C@@H]1C=C=C[C@@H]2[C@@H](C=S)[C@@]21C | -37.1 ± 0.8
C#C/C=C/OC.CC1=CC1C=S | CO[C@@H]1C=C=C[C@@H]([C@H]2C=C2C)S1 | -12.1 ± 0.8
C/C(N=O)=N/S.C/C=C/C=C=S | C[C@@H]1C=CC(=S)N(S)[C@]1(C)N=O | -47.1 ± 2.2
C#C/C=C/OC.CC1=CC1C=S | CO[C@@H]1C=C=C[C@H]2[C@H](C=S)[C@@]12C | -35.0 ± 0.9
C#CC(=C)OC.O=CC=C=S | C#CC1(OC)CC(=S)C=CO1 | -35.3 ± 0.8
C#C/N=C/N=N.SC1=CSC1 | N=N[C@@H]1N=C=C[C@@H]2SC[C@]12S | -28.4 ± 0.8